Easiest reactions found, calculated (gas phase, no zero-point energy; relative to separate molecules; products apart, ions in contact; closed-shell steps only)

{
 "reactant": "B/C(=C(\\C)O)C(C)C=C",
 "reactions_kcal_mol": [
  {
   "product": "BC1(C(C)=O)[C@@H](C)[C@@H]1C",
   "barrier": 29.5,
   "reaction_energy": -3.3,
   "error": 0.6
  },
  {
   "product": "B[C@@]1(C(C)=O)[C@H](C)[C@@H]1C",
   "barrier": 30.2,
   "reaction_energy": -0.4,
   "error": 0.6
  },
  {
   "product": "BC1(C(=C)O)[C@@H](C)[C@@H]1C",
   "barrier": 48.9,
   "reaction_energy": 10.3,
   "error": 0.7
  },
  {
   "product": "B/C(=C\\C)C(C)=O.C=C",
   "barrier": 51.7,
   "reaction_energy": 21.2,
   "error": 0.7,
   "type": "loss of ethylene"
  },
  {
   "product": "B/C(=C/C=C)C(C)=O.C",
   "barrier": 63.5,
   "reaction_energy": 11.1,
   "error": 0.7,
   "type": "loss of methane"
  },
  {
   "product": "B[C@@H](C(C)=O)[C@H](C)C=C",
   "barrier": 69.9,
   "reaction_energy": 1.7,
   "error": 0.6
  },
  {
   "product": "B[C@@H](C(C)=O)[C@@H](C)C=C",
   "barrier": 70.4,
   "reaction_energy": 1.5,
   "error": 0.6
  },
  {
   "product": "BC(=C=O)C(C)C=C.C",
   "barrier": 86.0,
   "reaction_energy": 7.2,
   "error": 0.7,
   "type": "loss of methane"
  }
 ]
}

{
 "reactant": "CC(C)[C@@H](C)/N=C(\\N)[C@H](N)F",
 "reactions_kcal_mol": [
  {
   "product": "CC(C)C(C)/N=C(\\N)C=N.F",
   "barrier": 41.6,
   "reaction_energy": 11.5,
   "error": 0.8,
   "type": "loss of hydrogen fluoride"
  }
 ]
}

{
 "reactant": "BrCC1C=CC1.C=C1C(=O)C1C",
 "reactions_kcal_mol": [
  {
   "product": "C[C@@H]1C(=O)[C@H]1C[C@@H]1C=C[C@H]1CBr",
   "barrier": 25.4,
   "reaction_energy": -35.7,
   "error": 0.8,
   "type": "addition"
  },
  {
   "product": "C[C@@H]1C2=C1O[C@@H]1[C@@H](CBr)C[C@@H]1C2",
   "barrier": 27.4,
   "reaction_energy": -17.8,
   "error": 0.9,
   "type": "[4+2] cycloaddition"
  },
  {
   "product": "C=C1[C@@H](C)[C@@H]1O[C@@H]1C=C(CBr)C1",
   "barrier": 37.6,
   "reaction_energy": -17.3,
   "error": 0.8,
   "type": "addition"
  }
 ]
}

{
 "reactant": "CC(C)(C)[N+]#CC1CO1",
 "reactions_kcal_mol": [
  {
   "product": "CC(C)(C)[NH+]=C=CC=O",
   "barrier": 85.8,
   "reaction_energy": -8.5,
   "error": 2.1
  },
  {
   "product": "C[N+]1=C(C2CO2)C1(C)C",
   "barrier": 91.6,
   "reaction_energy": 21.4,
   "error": 0.7
  },
  {
   "product": "C.CC(C)=[N+]=C=C1CO1",
   "barrier": 95.6,
   "reaction_energy": 40.5,
   "error": 0.6,
   "type": "loss of methane"
  }
 ]
}

{
 "reactant": "CCN1CNC1(F)CC",
 "reactions_kcal_mol": [
  {
   "product": "CCC1=NCN1CC.F",
   "barrier": 27.9,
   "reaction_energy": 12.3,
   "error": 0.6,
   "type": "loss of hydrogen fluoride"
  },
  {
   "product": "C/C=C1/NCN1CC.F",
   "barrier": 36.2,
   "reaction_energy": 20.7,
   "error": 0.6,
   "type": "loss of hydrogen fluoride"
  },
  {
   "product": "C=NCC.CCC(=N)F",
   "barrier": 52.6,
   "reaction_energy": 6.6,
   "error": 0.6,
   "type": "retro-[2+2] cycloaddition"
  },
  {
   "product": "C=N.CC/N=C(\\F)CC",
   "barrier": 58.6,
   "reaction_energy": 8.7,
   "error": 0.7,
   "type": "retro-[2+2] cycloaddition"
  },
  {
   "product": "C=N.CC/N=C(/F)CC",
   "barrier": 65.4,
   "reaction_energy": 11.9,
   "error": 0.6,
   "type": "retro-[2+2] cycloaddition"
  },
  {
   "product": "C/C=C(/F)NCNCC",
   "barrier": 75.9,
   "reaction_energy": 2.1,
   "error": 0.7
  }
 ]
}

{
 "reactant": "C[C@@H]1C=C(S)[C@](C)(P)O1",
 "reactions_kcal_mol": [
  {
   "product": "CC(=P)/C(S)=C\\C(C)O",
   "barrier": 46.4,
   "reaction_energy": 10.5,
   "error": 0.7
  },
  {
   "product": "C[C@@H]1CC(=S)[C@](C)(P)O1",
   "barrier": 53.1,
   "reaction_energy": -3.2,
   "error": 0.6
  },
  {
   "product": "C[C@H](C=C=S)O[C@@H](C)P",
   "barrier": 69.5,
   "reaction_energy": 23.1,
   "error": 2.1
  },
  {
   "product": "C.Cc1cc(S)c(P)o1",
   "barrier": 71.7,
   "reaction_energy": 0.2,
   "error": 0.6,
   "type": "loss of methane"
  },
  {
   "product": "CC(=O)C/C(S)=C(\\C)P",
   "barrier": 72.3,
   "reaction_energy": -3.0,
   "error": 0.7
  },
  {
   "product": "C/C(P)=C(\\S)C(C)C=O",
   "barrier": 74.3,
   "reaction_energy": 1.4,
   "error": 0.7
  }
 ]
}

{
 "reactant": "C=C1CC1=C=O.O=C(O)CBr",
 "reactions_kcal_mol": [
  {
   "product": "CC1=C(C(=O)OC(=O)CBr)C1",
   "barrier": 22.8,
   "reaction_energy": -21.4,
   "error": 0.8,
   "type": "addition"
  },
  {
   "product": "O=C1OC(O)(CBr)CC2=C1C2",
   "barrier": 27.5,
   "reaction_energy": -10.8,
   "error": 0.8,
   "type": "[4+2] cycloaddition"
  }
 ]
}

{
 "reactant": "C[C@@H](N)[C@@](C)(C=O)OCN",
 "reactions_kcal_mol": [
  {
   "product": "C=N.C[C@@H](N)[C@](C)(O)C=O",
   "barrier": 51.8,
   "reaction_energy": 14.6,
   "error": 0.7
  }
 ]
}